Calculated barriers (electronic energies, gas phase; relative to separate molecules; closed-shell steps only)

**C=NOC(N)CCC**
1. C=NO.CCCC=N; Ea = 2.19 ± 0.02 eV
2. CCCC=N.CN=O; Ea = 2.32 ± 0.03 eV
3. C=NO/C=C/CC.N; Ea = 3.44 ± 0.02 eV

**O=c1occoc1=O.PNCC=S**
1. O=C1OCC(S/C=C/NP)OC1=O; Ea = 1.31 ± 0.04 eV

**C/C=C(\O)C(C)CO**
1. C/C=C(\O)CC.C=O; Ea = 1.75 ± 0.01 eV
2. C/C=C(/O)CC.C=O; Ea = 1.83 ± 0.01 eV
3. CCC(=O)C(C)CO; Ea = 2.69 ± 0.01 eV
4. C=C(C)/C(O)=C/C.O; Ea = 3.20 ± 0.01 eV
5. CC=C=C(C)CO.O; Ea = 3.72 ± 0.01 eV